Lowest calculated barriers found (gas phase, no zero-point energy; products apart; closed-shell steps only)

CCC(C=N)(OC=O)C(C)=O
→ C/C=C(\C=N)C(C)=O.O=CO: barrier 52.3 ± 0.8 kcal/mol   energy change 10.1 ± 0.8 kcal/mol  (loss of formic acid)
→ C/C=C(/C=N)C(C)=O.O=CO: barrier 54.3 ± 0.8 kcal/mol   energy change 10.4 ± 0.8 kcal/mol  (loss of formic acid)
→ C=C1O[C@@H](O)O[C@@]1(C=N)CC: barrier 59.1 ± 0.8 kcal/mol   energy change 13.2 ± 0.8 kcal/mol
→ CCC(=C=N)C(C)=O.O=CO: barrier 62.2 ± 0.8 kcal/mol   energy change 12.7 ± 0.8 kcal/mol  (loss of formic acid)
→ CCC(C=N)C(C)=O.O=C=O: barrier 81.3 ± 0.8 kcal/mol   energy change -19.9 ± 0.8 kcal/mol  (loss of carbon dioxide)
CSSCC(C)N
→ C=CCSSC.N: barrier 71.6 ± 0.5 kcal/mol   energy change 18.5 ± 0.5 kcal/mol  (loss of ammonia)
→ C=S.CC(N)CS: barrier 72.7 ± 0.5 kcal/mol   energy change 33.0 ± 0.5 kcal/mol
→ C.CSSCC=N: barrier 88.2 ± 2.1 kcal/mol   energy change 17.9 ± 0.5 kcal/mol  (loss of methane)
→ CC=N.CSSC: barrier 100.6 ± 0.5 kcal/mol   energy change 20.4 ± 0.5 kcal/mol
COC1=C(Cl)[C@@H](C)O[C@@H]1O
→ CO/C(C=O)=C(\Cl)C(C)O: barrier 45.1 ± 0.7 kcal/mol   energy change 7.6 ± 0.7 kcal/mol
→ CO[C][C@@H](Cl)[C@@H](C)OC=O: barrier 76.3 ± 0.7 kcal/mol   energy change 35.8 ± 0.7 kcal/mol